Loss of water: 25 computed examples (gas phase, no zero-point energy; closed-shell steps only)

barrier in eV
- OC/C=N\O → C=C=NO.O: 3.43 ± 0.02
- CP(C)/C(CC#N)=N/O → CP(C)N=C=CC#N.O: 2.37 ± 0.03
- C[Si](C)(C)C/C=N/O → C[Si](C)(C)CC#N.O: 2.57 ± 0.02
- CCCC(O)OCN → CC/C=C\OCN.O: 3.05 ± 0.03
- CC(=O)NC/C=N/O → CC(=O)NCC#N.O: 2.74 ± 0.03
- CC(=O)CC/C=N/O → CC(=O)CCC#N.O: 2.68 ± 0.02
- CC#CC/C=N/O → CC#CCC#N.O: 2.70 ± 0.02
- CCCO[C@@](F)(S)[C@@H](C)O → C=CC(F)(S)OCCC.O: 3.31 ± 0.03
- CC(=O)[C@@H](Cl)C[C@H](C)O → C/C=C/C(Cl)C(C)=O.O: 3.02 ± 0.03
- OC/C(O)=N/O → C=C(O)N=O.O: 3.64 ± 0.02
- CC(/N=C\O)N(C)O → C=NC(C)/N=C\O.O: 2.47 ± 0.02
- CN(O)[C@@H]1C[C@@]1(C)O → CC1=C(N(C)O)C1.O: 3.69 ± 0.02
- CC/C(O)=C/CCC(C)(N)N → CC=C=CCCC(C)(N)N.O: 4.00 ± 0.03
- N#CC/C=N/O → N#CCC#N.O: 2.73 ± 0.02
- CN(C)C(Br)N(C)O → C/N=C(\Br)N(C)C.O: 2.77 ± 0.02
- CC1=NCCCC1(N)O → CC1=C(N)CCC=N1.O: 2.49 ± 0.03
- O/N=C/CC1CC1 → N#CCC1CC1.O: 2.64 ± 0.02
- CN(O)[C@@H]1C[C@@]1(C)O → C=C1CC1N(C)O.O: 3.44 ± 0.02
- CN1[C@H](CO)[C@@H]1O → C=C1C(O)N1C.O: 3.46 ± 0.02
- C=C(C)C/C(N)=N/O → C=C(C)CN=C=N.O: 2.45 ± 0.02
- CC(=S)C(O)(O)S → CC(=S)C(O)=S.O: 1.45 ± 0.02
- CC(CCO)=C(O)O → CC(=C=O)CCO.O: 2.14 ± 0.01
- CC(=O)NC/C(=N/O)C(=O)O → CC(=O)NCC(=C=O)N=O.O: 2.13 ± 0.03
- CCC/C=N/O → CCCC#N.O: 2.63 ± 0.02
- CO[C@@H](C)[C@H](O)N=O → CO/C(C)=C\N=O.O: 3.65 ± 0.03